Reactions found by calculation (electronic energies, gas phase)

OC1=[C:1](Br)C[CH2:2][O:3]1 → OC([C:1]1(Br)C[CH2:2]1)=[O:3] ([1,3] shift of a group): broken C2–O3; formed C1–C2; activation energy 202 ± 9 kJ/mol, reaction energy -47 ± 2 kJ/mol

BrC1=[C:2]([OH:1])[O:3]CC1 → BrC(CC[OH:3])=[C:2]=[O:1] (rearrangement): broken O1–H4, C2–O3; formed O3–H4; activation energy 225 ± 2 kJ/mol, reaction energy +52 ± 2 kJ/mol

O[C:1]1=[C:2]([Br:3])CC[O:4]1 → O/[C:1](=[C:2]1/CC[O:4]1)[Br:3] (rearrangement): broken C1–O4, C2–Br3; formed C1–Br3, C2–O4; activation energy 443 ± 2 kJ/mol, reaction energy +105 ± 2 kJ/mol